Calculated reaction path (electronic energies, gas phase; ±0.03 eV)

SC1=C2N=CCC1CO2 → C=C/N=C1\OCC=C1S (ring opening)

Start (Å)
S 1.02 -0.35 2.42
C 0.14 -0.83 1.00
C 0.69 -1.20 -0.20
N 1.82 -0.42 -0.65
C 1.34 0.78 -0.68
C -0.05 1.22 -0.21
C -0.94 0.08 0.44
C -1.47 -0.82 -0.65
O -0.25 -1.34 -1.20
H 2.25 -0.61 1.96
H 2.00 1.56 -1.04
H 0.11 2.02 0.51
H -0.58 1.67 -1.06
H -1.69 0.48 1.11
H -2.00 -0.31 -1.45
H -2.08 -1.63 -0.24

Saddle point (Å), 0.98 eV above the start
S 1.05 -0.54 2.50
C 0.13 -0.86 1.06
C 0.64 -1.09 -0.22
N 1.77 -0.39 -0.49
C 1.43 0.88 -0.68
C 0.09 1.39 -0.61
C -1.00 -0.10 0.68
C -1.56 -0.82 -0.51
O -0.33 -1.19 -1.18
H 2.26 -0.61 1.92
H 2.26 1.57 -0.68
H 0.02 2.43 -0.31
H -0.61 1.10 -1.38
H -1.60 0.49 1.37
H -2.15 -0.21 -1.19
H -2.11 -1.72 -0.24

Product (Å), -2.16 eV from the start
S 0.79 -0.61 2.98
C -0.23 -0.60 1.58
C 0.23 -0.06 0.29
N 1.39 0.41 0.10
C 1.82 0.93 -1.13
C 1.08 1.46 -2.11
C -1.48 -1.05 1.42
C -1.90 -0.82 0.00
O -0.77 -0.17 -0.61
H 1.81 -0.05 2.30
H 2.90 0.91 -1.23
H 1.58 1.87 -2.98
H 0.01 1.53 -2.06
H -2.11 -1.53 2.15
H -2.76 -0.16 -0.09
H -2.10 -1.74 -0.54

Bond lengths, start to saddle to product (Å; atoms in order): C6–C7 1.58, 2.25, 5.04